Isomers by computed energy, kcal/mol (gas phase, electronic energies; best shapes found; machine-learned potential, ±0.5 kcal/mol)

| isomer | energy |
|---|---|
| CC1(CS)C=C=C(O)CC1 | 0 |
| C#CC(O)(S)CCC(=C)C | 1 |
| C=C(C)CCC1(S)OC1=C | 2 |

---

| isomer | energy |
|---|---|
| S=C=C=C(Cl)C=S | 0 |
| S=CC#CC(=S)Cl | 3 |
| S=C=C=C=CSCl | 9 |
| S=CC1=C(Cl)C1=S | 12 |
| ClC1=C=C2SC2S1 | 39 |

---

| isomer | energy |
|---|---|
| C=C(C(=N)OC)/C(S)=C\C | 0 |
| C=C1C(=S)[C@H](C)[C@]1(N)OC | 14 |
| C=C=C1S[C@@](N)(OC)[C@H]1C | 22 |

---

| isomer | energy |
|---|---|
| C1=CPC1 | 0 |
| C=C1CP1 | 9 |
| C=C=CP | 13 |
| C#CCP | 15 |